Ring closure (ring of 6), calculated barrier (gas phase, electronic energies; closed-shell steps only; machine-learned potential, ±0.7 kcal/mol)

(barrier; kcal/mol)
- C=N/C(F)=N\C(F)=C(\C)Cl → CC1(Cl)CN=C(F)N=C1F: 17.4
- C#CC(=C=C=C=O)NO → O=C1C#CC(NO)=C=C1: 41.6
- NOC(Cl)C=C=CO → O[C@@H]1[C-]=C[C@H](Cl)O[NH2+]1: 42.3
- C=NC(=O)C#CC(=C)N → C=NC1=C=C=C(N)CO1: 60.3
- C=C(F)C1=NC=CCC1 → FC1=C2CCC(C=N2)C1: 61.3
- CC(=O)/C=C(\[O-])Cc1ccc(F)cc1 → CC(=O)[C@@H]1C(=O)CC2=C[C@H]1C(F)=C[CH-]2: 81.6